Isomers by computed energy, eV (gas phase, no zero-point energy; best shapes found)

| isomer | energy |
|---|---|
| CO/C=C1/SC(C)=NC1=O | 0.00 |
| C/C=N/C(=O)C(=C=S)OC | 1.40 ± 0.03 |
| C/C=N\C(=O)C(=C=S)OC | 1.48 ± 0.03 |
| COC#CSC(C)N=C=O | 1.69 ± 0.03 |

| isomer | energy |
|---|---|
| O=CC(=O)C1(F)C=NC1 | 0.00 |
| O=C1[C@@H](O)[C@H]2N=C[C@@]12F | 0.42 ± 0.03 |
| O=C1[C@H]2O[C@@H]3N[C@H]2[C@]13F | 0.67 ± 0.03 |
| O=C[C@]1(O)[C@H]2N=C[C@]21F | 1.21 ± 0.03 |

| isomer | energy |
|---|---|
| C=CC/C=C\N=[N+]=[N-] | 0.00 |
| C=C/C=C/C=N\N=N | 0.26 ± 0.02 |
| C=CCC=C=NN=N | 1.11 ± 0.02 |

| isomer | energy |
|---|---|
| CC(=S)/C(=C/S)CCO | 0.00 |
| CC1SOCC/C1=C\S | 0.23 ± 0.03 |
| C[C@@H]1SOCC[C@H]1C=S | 0.25 ± 0.03 |
| C[C@@H]1SOCC[C@@H]1C=S | 0.31 ± 0.03 |
| C=C/C(=C\S)C(C)SO | 0.70 ± 0.03 |
| C/C=C(\C=S)CCOS | 1.04 ± 0.03 |
| C=C(C=S)C(C)SOC | 1.05 ± 0.03 |

| isomer | energy |
|---|---|
| CC1=CC=CC1=N | 0.00 |
| C=C1C=CC=C1N | 0.09 ± 0.09 |
| CC1=C=C(N)C=C1 | 2.57 ± 0.09 |
| CC1=C=CC=C1N | 2.62 ± 0.09 |
| CC1=C(N)C=C=C1 | 2.62 ± 0.09 |
| CC#C/C=C\[C]N | 2.79 ± 0.09 |

| isomer | energy |
|---|---|
| C=C(Cl)C1=CC(=S)C1 | 0.00 |
| S=C1CC2=C(Cl)CC12 | 1.58 ± 0.02 |
| S[C@@]12C[C@@]13C(Cl)=C[C@H]23 | 2.64 ± 0.02 |